Reactions found by calculation (electronic energies, gas phase; reactants and products apart; closed-shell steps only; machine-learned potential)

C[C@H](C#N)[C@H:2](/C(O)=C\[OH:3])[O:1]C → CC(C#N)/[CH:2]=C(/O)C=[O:3].C[OH:1] (loss of methanol): broken O1–C2, O3–H4; formed O1–H4; activation energy 1.85 ± 0.03 eV; energy change 0.28 ± 0.03 eV

C[C@H](C#N)[C@H:3](/C(O)=[CH:4]\O)[O:2][CH3:1] → CC(C#N)/[CH:3]=C(\O)[CH2:4]O.[CH2:1]=[O:2] (loss of formaldehyde): broken C1–H5, O2–C3; formed C4–H5; activation energy 2.27 ± 0.03 eV; energy change 0.45 ± 0.03 eV

C1OC(=[O:1])[NH:2]S1 → C1OC([OH:1])=[N:2]S1 ([1,3] hydrogen shift): broken N2–H3; formed O1–H3; activation energy 2.26 ± 0.02 eV; energy change 0.37 ± 0.02 eV

O=[C:1]1N[S:2][CH2:3][O:4]1 → O=[C:1]=[NH+][S-:2].[CH2:3]=[O:4] (retro-[3+2] cycloaddition): broken C1–O4, S2–C3; activation energy 2.40 ± 0.02 eV; energy change 2.70 ± 0.02 eV

C[C@H]1CC[C@@H:1](F)[O:2][C@@H:3]1C=[O:4] → CC(CC[C:1](F)=[O:2])/[CH:3]=C\[OH:4] (rearrangement): broken C1–H5, O2–C3; formed O4–H5; activation energy 3.05 ± 0.03 eV; energy change -0.04 ± 0.03 eV

C[C@H]1CC[C@@H:1](F)[O:2][C@@H:3]1[CH:4]=[O:5] → C[C@@H](CC[C:1](F)=[O:2])[C@@H:3]1[CH2:4][O:5]1 (rearrangement): broken C1–H6, O2–C3; formed C3–O5, C4–H6; activation energy 3.35 ± 0.03 eV; energy change 0.53 ± 0.03 eV

C[C@H]1CC[C@@H:1](F)[O:2][C@@H:3]1C=O → CC(CC[CH2:1]F)[C:3](C=O)=[O:2] (rearrangement): broken C1–O2, C3–H4; formed C1–H4; activation energy 4.47 ± 0.09 eV; energy change 0.48 ± 0.03 eV

CC(S)[NH:1]CS.O=[C:2]1CO[NH:3]1 → CC(S)[N:1](CS)[C:2](=O)CO[NH2:3] (two become one): broken N1–H4, C2–N3; formed N1–C2, H4–N3; activation energy 1.50 ± 0.03 eV; energy change -1.10 ± 0.03 eV

F/C(=C1\CN1)[SH:1].NCO[C:3](N)=[CH2:2] → NCO[C:3](N)([S:1]/C(F)=C1/CN1)[CH3:2] (addition): broken S1–H4; formed S1–C3, H4–C2; activation energy 0.04 ± 0.04 eV; energy change -1.03 ± 0.04 eV

F/[C:1](S)=[C:2]1\CN1.NCOC(=[CH2:3])[NH2:4] → NCOC([CH2:3][C@@:1](F)(S)[C@H:2]1CN1)=[NH:4] (addition): broken N4–H5; formed C1–C3, C2–H5; activation energy 1.26 ± 0.04 eV; energy change -2.14 ± 0.04 eV

C=N/[CH:3]=[CH:4]/S.SNC1=[CH:1]C[NH:2]1 → C=N[CH2:3][C@@H:4](S)[C@H:1]1C[N:2]=C1NS (addition): broken N2–H5; formed C1–C4, H5–C3; activation energy 1.02 ± 0.04 eV; energy change -1.63 ± 0.03 eV

C=N/[CH:3]=C/[SH:4].SN[C:1]1=[CH:2]CN1 → C=N[C@H:3](C=[S:4])[C@@H:2]1CN[C@H:1]1NS (addition): broken S4–H5; formed C1–H5, C2–C3; activation energy 1.14 ± 0.03 eV; energy change -1.12 ± 0.03 eV

S/[CH:3]=C/N=[CH2:2].SNC1=CC[NH:1]1 → SNC1=CC[N:1]1[CH2:2]/N=C/[CH2:3]S (addition): broken N1–H4; formed N1–C2, H4–C3; activation energy 1.78 ± 0.03 eV; energy change -0.98 ± 0.03 eV